Easiest reactions found, calculated (gas phase, no zero-point energy; products apart; closed-shell steps only; machine-learned potential, ±2 kJ/mol)

product, barrier, reaction energy (kJ/mol)

**COC1=C=C(C)CCO1**
CC1=C(C)C(=O)OCC1	164	-291  ([1,3] shift of a group)
C=C(C)C#COC.C=O	196	+108  (retro-[4+2] cycloaddition)
C=C(C#COC)CCO	283	+27
**C[C@]1([SiH3])CC[C@@H](F)C1**
CC1([SiH3])C=CCC1.F	241	+51  (loss of hydrogen fluoride)
CC1([SiH3])CC=CC1.F	258	+55  (loss of hydrogen fluoride)
CC1=CCCC1.F[SiH3]	262	-94
C[C@@]12CC[C@@H]1C2.F[SiH3]	278	+31
C[C@H]1CC[C@@H](F)[C@H]1[SiH3]	490	+3
**C=NCC(C)(O)C(=C)O**
CC1(O)CNCCC1=O	111	-115
C=C(O)C1(C)CNCO1	180	-31
C=C(O)C(=C)O.C=NC	241	+102
C=NCC(C)(O)C(C)=O	245	-55  ([1,3] hydrogen shift)
C=NCC(=C)C(=C)O.O	312	+60  (loss of water)